Calculated reaction path (gas phase, no zero-point energy; machine-learned potential, ±0.5 kcal/mol)

N=CC=C=CNS → N=C/C=C/C=[NH+]\[S-] ([1,4] hydrogen shift)

13
reactant, positions in Å
N -1.10 -1.76 -0.48
C -1.65 -1.12 0.49
C -1.09 0.14 1.00
C 0.15 0.51 0.78
C 1.41 0.77 0.55
N 1.90 1.46 -0.57
S 0.83 1.76 -1.84
H -1.62 -2.60 -0.68
H -2.56 -1.47 0.97
H -1.77 0.78 1.57
H 2.17 0.46 1.26
H 2.80 1.11 -0.87
H 0.38 0.51 -2.06

13
transition state, 17.9 kcal/mol above the reactant
N -1.46 -1.73 -0.86
C -1.76 -1.16 0.25
C -0.92 -0.11 0.83
C 0.28 0.20 0.33
C 1.45 0.86 0.60
N 1.97 1.61 -0.40
S 1.01 1.63 -1.79
H -2.16 -2.43 -1.10
H -2.66 -1.42 0.81
H -1.35 0.45 1.65
H 2.08 0.65 1.45
H 2.97 1.65 -0.50
H 0.40 0.34 -1.15

13
product, -20.0 kcal/mol relative to the reactant
N -1.85 -1.77 -0.69
C -1.53 -1.49 0.52
C -0.51 -0.49 0.83
C 0.15 0.21 -0.12
C 1.13 1.18 0.23
N 1.80 1.88 -0.67
S 1.75 1.84 -2.34
H -2.57 -2.48 -0.71
H -1.99 -1.98 1.38
H -0.29 -0.32 1.88
H 1.37 1.39 1.26
H 2.47 2.53 -0.28
H -0.07 0.05 -1.16

Changing bonds at start, saddle and product (Å; atoms numbered as listed): S7-H13 1.35, 1.56, 2.81; C4-H13 2.85, 1.49, 1.08